[R]C1=CC1 with hydrogen chloride (addition): calculated barriers for 18 substituents R (electronic energies, gas phase; relative to separate molecules; lowest routes found; machine-learned potential, ±2 kJ/mol)

R = trifluoromethyl: Cl.FC(F)(F)C1=CC1 → FC(F)(F)[C@@H]1C[C@H]1Cl

| R | barrier relative to R = H (kJ/mol) | reaction energy (kJ/mol) |
|---|---|---|
| H | 0 | -182 |
| 2-thienyl | 21 | -155 |
| fluoromethyl | 6 | -177 |
| acetyl | -2 | -187 |
| chloromethyl | 12 | -176 |
| trimethylsilyl | -16 | -156 |
| silyl | -6 | -158 |
| 4-pyridyl | 15 | -157 |
| hydroxymethyl | 8 | -174 |
| amino | 25 | -154 |
| methylthio | 22 | -160 |
| propynyl | 17 | -164 |
| vinyl | 15 | -155 |
| 2-oxopropyl | 8 | -172 |
| trifluoromethyl | 8 | -194 |
| difluoromethyl | 5 | -189 |
| 4-aminophenyl | 13 | -153 |
| 4-(trifluoromethyl)phenyl | 16 | -156 |
(R = H: 150 kJ/mol)